Calculated reaction path (electronic energies, gas phase; ±0.6 kcal/mol)

C=C(CCC)C(=N)Cl → C=C(C#N)CCC.Cl (loss of hydrogen chloride)

18
reactant, positions in Å
C 1.652 1.309 -0.239
C 0.355 0.985 -0.302
C -0.136 -0.227 -1.047
C -0.618 -1.361 -0.137
C 0.474 -1.895 0.777
C -0.684 1.799 0.358
N -1.913 1.536 0.250
Cl -0.126 3.178 1.316
H 2.008 2.171 0.304
H 2.381 0.695 -0.748
H -0.951 0.072 -1.706
H 0.683 -0.592 -1.668
H -1.466 -1.010 0.449
H -0.987 -2.166 -0.774
H 1.323 -2.265 0.200
H 0.104 -2.717 1.389
H 0.845 -1.120 1.447
H -2.491 2.195 0.764

18
transition state, 39.8 kcal/mol above the reactant
C 1.492 1.352 -0.199
C 0.255 0.874 -0.387
C -0.124 -0.372 -1.154
C -0.608 -1.505 -0.245
C 0.481 -2.023 0.681
C -0.841 1.566 0.205
N -1.910 1.917 0.544
Cl -0.101 3.673 1.655
H 1.643 2.245 0.392
H 2.330 0.835 -0.643
H -0.898 -0.122 -1.881
H 0.758 -0.688 -1.710
H -1.467 -1.164 0.338
H -0.970 -2.314 -0.882
H 1.331 -2.395 0.107
H 0.112 -2.840 1.297
H 0.844 -1.240 1.347
H -1.881 2.788 1.168

18
product, -1.4 kcal/mol relative to the reactant
C 1.937 0.911 -0.829
C 0.629 0.688 -0.666
C -0.129 -0.474 -1.247
C -0.731 -1.387 -0.177
C 0.324 -2.033 0.707
C -0.135 1.598 0.144
N -0.782 2.302 0.794
Cl -2.471 4.212 2.880
H 2.425 1.761 -0.377
H 2.532 0.235 -1.426
H -0.926 -0.090 -1.886
H 0.556 -1.040 -1.880
H -1.430 -0.811 0.434
H -1.319 -2.155 -0.680
H 1.026 -2.615 0.110
H -0.133 -2.702 1.434
H 0.894 -1.285 1.255
H -1.820 3.477 2.046

Bond lengths, start to saddle to product (Å; atoms in order): C6–Cl8 1.77, 2.66, 4.45; N7–H18 1.02, 1.07, 2.01; Cl8–H18 2.62, 2.05, 1.29


OCCC1=NCCC1 → C=C1CCCN1.C=O (loss of formaldehyde)

19
reactant, positions in Å
O -1.660 2.364 0.369
C -1.466 1.495 1.462
C -1.315 0.045 1.031
C -0.143 -0.189 0.131
N 0.559 0.765 -0.345
C 1.588 0.211 -1.234
C 1.625 -1.301 -0.963
C 0.255 -1.570 -0.336
H -0.854 2.282 -0.156
H -2.340 1.596 2.103
H -0.586 1.791 2.043
H -2.219 -0.285 0.511
H -1.214 -0.595 1.913
H 1.298 0.439 -2.263
H 2.538 0.705 -1.049
H 1.809 -1.884 -1.863
H 2.414 -1.529 -0.248
H 0.275 -2.296 0.476
H -0.477 -1.924 -1.067

19
transition state, 36.6 kcal/mol above the reactant
O -0.473 2.237 0.980
C -0.910 1.305 1.735
C -1.704 -0.077 0.659
C -0.619 -0.318 -0.187
N -0.143 0.652 -0.958
C 1.188 0.330 -1.480
C 1.632 -0.886 -0.656
C 0.305 -1.502 -0.189
H -0.333 1.596 -0.534
H -1.843 1.470 2.287
H -0.186 0.715 2.319
H -2.491 0.557 0.277
H -2.035 -0.897 1.281
H 1.113 0.097 -2.543
H 1.845 1.187 -1.362
H 2.248 -1.577 -1.225
H 2.200 -0.550 0.209
H 0.357 -1.969 0.792
H -0.067 -2.248 -0.893

19
product, 25.6 kcal/mol relative to the reactant
O 0.218 2.378 1.067
C -0.190 1.697 1.978
C -1.915 -0.347 0.577
C -0.835 -0.433 -0.216
N -0.389 0.523 -1.106
C 1.008 0.307 -1.485
C 1.456 -0.864 -0.602
C 0.140 -1.579 -0.284
H -0.672 1.473 -0.935
H -1.176 1.865 2.432
H 0.416 0.888 2.410
H -2.575 0.509 0.543
H -2.181 -1.174 1.217
H 1.079 0.053 -2.544
H 1.597 1.205 -1.307
H 2.190 -1.501 -1.090
H 1.893 -0.479 0.319
H 0.161 -2.155 0.637
H -0.141 -2.247 -1.100

Bond lengths, start to saddle to product (Å; atoms in order): O1–H9 0.97, 1.65, 2.37; C2–C3 1.52, 1.92, 3.02; N5–H9 2.08, 1.05, 1.01


COCO/C(C)=[O+]\CBr → C=O.CC(=O)[O+](C)CBr (loss of formaldehyde)

19
reactant, positions in Å
C -1.544 -1.253 -0.547
C -0.378 -0.973 0.318
O 0.590 -0.208 0.024
O -0.364 -1.559 1.460
C 0.778 -1.396 2.344
Br 2.261 -2.417 1.715
H -2.182 -1.985 -0.066
H -2.081 -0.324 -0.731
H -1.203 -1.633 -1.509
H 1.052 -0.349 2.399
H 0.443 -1.798 3.289
C 0.625 0.486 -1.345
O -0.356 1.386 -1.452
C -0.063 2.671 -0.868
H 0.500 -0.313 -2.068
H 1.632 0.891 -1.328
H -0.892 3.314 -1.129
H 0.021 2.588 0.214
H 0.860 3.062 -1.291

19
transition state, 73.5 kcal/mol above the reactant
C -1.210 -1.492 -1.199
C 0.136 -1.034 -0.771
O 1.138 -0.966 -1.407
O 0.133 -0.658 0.596
C 1.414 -0.710 1.221
Br 1.862 -2.524 1.654
H -1.398 -2.465 -0.747
H -1.982 -0.805 -0.857
H -1.234 -1.579 -2.280
H 2.184 -0.322 0.566
H 1.339 -0.161 2.152
C 0.378 2.021 -1.370
O -0.624 1.645 -0.790
C -0.997 1.177 1.423
H 0.322 2.313 -2.422
H 1.351 2.076 -0.870
H -1.856 1.615 0.943
H -1.124 0.266 1.981
H -0.131 1.796 1.603

19
product, 23.7 kcal/mol relative to the reactant
C -1.407 -0.497 -1.551
C -0.049 -0.860 -1.101
O 0.944 -1.139 -1.631
O 0.017 -0.921 0.466
C 1.339 -1.019 1.065
Br 1.459 -2.631 2.070
H -2.124 -1.260 -1.253
H -1.691 0.463 -1.129
H -1.371 -0.436 -2.634
H 2.047 -1.045 0.249
H 1.470 -0.158 1.707
C 0.990 2.791 -0.707
O 0.610 1.716 -0.288
C -1.044 -0.420 1.343
H 0.623 3.195 -1.657
H 1.715 3.393 -0.149
H -1.972 -0.860 1.005
H -0.804 -0.779 2.337
H -1.048 0.664 1.288

Bond lengths, start to saddle to product (Å; atoms in order): O3–C12 1.54, 3.08, 4.04; O13–C14 1.44, 2.29, 3.15; O4–C14 4.84, 2.31, 1.46